Isomers, calculated energies in kcal/mol (electronic energies, gas phase; best shapes found; from a machine-learned potential, ±0.6 kcal/mol)

C=C1SC1N=N  0.0
C#CC(S)N=N  13.7
C#CC([S-])[NH+]=N  37.5

N[C@@H](C=O)[C@@H]1CCC1=O  0.0
CCC(=C=O)C(N)C=O  2.3
C=C(O)C(=C)C(N)C=O  6.0
NC(C=O)C1=C(O)CC1  8.7
N[C@@H]1[C@H](O)[C@@]12CCC2=O  15.5
N[C@@H]1[C@H](O)[C@]12CC=C2O  32.5